Calculated reactions (gas phase, electronic energies; relative to separate molecules; closed-shell steps only; ±3 kJ/mol)

reactant: C(=[CH2:4])[OH:5].FC(F)(F)[O:3][CH2:1][OH:2]
product: C([CH3:4])=[O:5].FC(F)(F)[OH:3].[CH2:1]=[O:2]
bonds: broken C1–O3, O2–H6, O5–H7; formed O3–H7, H6–C4
barrier: 118 kJ/mol

reactant: FC(F)(F)[O:3][CH2:1][OH:2].O[CH:5]=[CH2:4]
product: FC(F)(F)[OH:3].O[CH:5]1[O:2][CH2:1][CH2:4]1
bonds: broken C1–O3, O2–H6; formed C1–C4, O2–C5, O3–H6
barrier: 207 kJ/mol

reactant: FC(F)(F)OC[OH:1].O[CH:3]=[CH2:2]
product: O[CH2:3][CH2:2][O:1]COC(F)(F)F
bonds: broken O1–H4; formed O1–C2, H4–C3
barrier: 252 kJ/mol

reactant: O=CC1=C[CH2:1][CH:2]([F:3])C1
product: O=CC1=C[CH:1]=[CH:2]C1.[FH:3]
bonds: broken C1–H4, C2–F3; formed F3–H4
barrier: 243 kJ/mol

reactant: O=CC1=CC[CH:1]([F:2])[CH2:3]1
product: O=CC1=CC[CH:1]=[CH:3]1.[FH:2]
bonds: broken C1–F2, C3–H4; formed F2–H4
barrier: 261 kJ/mol

reactant: F[C:4]1=[CH:5]C(Cl)O1.O=C(F)[N:1]1[NH:2][NH:3]1
product: [O-]/C(F)=[N:1]\[NH+:3]1[NH:2][CH:5]2C(Cl)O[C:4]12F
bonds: broken N1–N2; formed N2–C5, N3–C4
barrier: 164 kJ/mol